[4+2] cycloaddition, calculated (gas phase, no zero-point energy; relative to separate molecules; machine-learned potential, ±0.04 eV)

(barrier, reaction energy; eV)
CC#CN1CN1.CC1C=CC1=S → CC1=C(N2CN2)[C@H]2C=C(S1)[C@@H]2C: 1.27, -0.68
C#CC(=C)SN.NCC1=CNO1 → NC[C@]12CC(SN)=C=C[C@H]1NO2: 1.06, -1.29
Cc1cnco1.FC#CC12[CH-][S+]1O2 → C[C@]12C=N[C@H](O1)C(F)=C2C12[CH-][S+]1O2: 0.88, -1.32
CC(=O)N1SS1.NC#CC=S → CC1(N2SS2)OSC=C=C1N: 1.37, 0.31
C#CC1=CC1.CC1C=NPO1 → C[C@H]1OPN2[C@@H]3CC3=C=C[C@H]12: 1.49, -0.65
CC(=S)C(=S)Cl.OCCC(=S)Cl → CC1=C(Cl)SC(Cl)(CCO)SS1: 0.04, -1.42
C/N=c1/nccno1.C=NC1(S)CC1 → CN1CN(C2(S)CC2)C2C=NOC1=N2: 1.10, 0.63
FC1=C(N2OO2)C=CO1.O=C1CSC1=S → F[C@]12OC=C[C@@]1(N1OO1)OC1=C(SC1)S2: 1.44, 0.14
FC1=C(N2OO2)C=CO1.O=C1CSC1=S → FC1=C(N2OO2)[C@H]2OC3=C(SC3)S[C@H]2O1: 1.21, 0.26
CN1C=C(O)O1.S=C=CC(=S)Br → CN1O[C@]2(O)C(=S)C=C(Br)S[C@H]12: 0.66, -2.29
C=C=C=C1CC1.C=CC(Cl)ON → NO[C@H](Cl)[C@H]1CCC#CC12CC2: 1.35, -0.98